Calculated reactions, lowest barriers found (gas phase, electronic energies; relative to separate molecules; closed-shell steps only)

Reactant: BCN/C=C/O.CC1=C(F)P1O
Product: BCN[C@H](C=O)[C@@]1(F)[C@H](C)P1O
Barrier: 18.8 ± 0.9 kcal/mol
Reaction energy: -42.6 ± 0.8 kcal/mol

Reactant: BCN/C=C/O.CC1=C(F)P1O
Product: BCNCC(O)OP1C(C)=C1F
Barrier: 43.8 ± 0.8 kcal/mol
Reaction energy: -20.9 ± 0.8 kcal/mol

Reactant: C#CN=C=C=CCC
Product: CC/C=C1/[C]N=C=C1
Barrier: 64.4 ± 2.1 kcal/mol
Reaction energy: +23.7 ± 0.6 kcal/mol

Reactant: C#CN=C=C=CCC
Product: CCC1C#CN=C=C1
Barrier: 66.0 ± 0.6 kcal/mol
Reaction energy: +54.9 ± 0.7 kcal/mol